Hydrogen shift, calculated (gas phase, no zero-point energy; closed-shell steps only; machine-learned potential, ±0.02 eV)

(reaction energy, barrier; eV)
C=C1NCC(N)C1=S>>C=C1[NH2+]CC(N)=C1[S-]  1.18  2.50
CS[C@@H]1SC[C@H](C)N=C1N=O>>CSC1[SH+]CC(C)=N/C1=N/[O-]  1.81  2.70
[SiH3]C1=CCCO1>>[SiH3]C1=C[CH-]C[OH+]1  3.04  3.47
C/C(O)=C1\BCCOC1>>C/C(O)=C1\[BH2-]CC=[O+]C1  1.20  1.50
[O-]/C=C\Oc1ccccc1>>O=CCOc1cc[c-]cc1  1.82  5.30
C1=CN2CCC=C12>>C1=C[C-]2C=C[NH+]2C1  1.40  3.18